Computed barriers and reaction energies (gas phase, electronic energies; relative to separate molecules; closed-shell steps only; ±0.8 kcal/mol)

reactant: CSCC(C)[CH3:3].NOC(O)[C:2]#[N:1]
product: CSC[C@@H](C)[CH2:3][C:2]([C@H](O)ON)=[NH:1]
bonds: broken C3-H4; formed N1-H4, C2-C3
barrier: 95.5 kcal/mol
reaction energy: -10.7 kcal/mol